Calculated reactions, lowest barriers found (electronic energies, gas phase; reactants and products apart; machine-learned potential, ±0.02 eV)

C1OCC2=C1N2.C=C(O)C#CN

| product | barrier (eV) | reaction energy (eV) | kind |
|---|---|---|---|
| NC1=C=C(O)C[C@]23COC[C@]12N3 | -0.04 | -4.51 | [4+2] cycloaddition |


CC(=S)C(C)CCS

| product | barrier (eV) | reaction energy (eV) | kind |
|---|---|---|---|
| C[C@H]1CCS[C@@]1(C)S | 1.03 | -0.67 |  |
| C[C@H]1CCS[C@]1(C)S | 1.09 | -0.63 |  |
| C/C=C(/C)S.C=CS | 2.20 | 1.12 |  |
| C/C(S)=C(/C)CCS | 2.70 | 0.05 | [1,3] hydrogen shift |
| C=CC(C)C(C)=S.S | 3.07 | 0.90 | loss of hydrogen sulfide |
| CCCCSC(C)=S | 3.27 | -0.33 |  |
| C.CC1CCSC1=S | 3.44 | -0.30 | loss of methane |
| C=S.CC(=S)C(C)C | 3.71 | 1.15 |  |


N=C1CCNO1.N[C@H](F)[C@@H]1C=N1

| product | barrier (eV) | reaction energy (eV) | kind |
|---|---|---|---|
| N[C@H](F)[C@H]1N[C@@H]1NC1=CCNO1 | 1.49 | -0.70 | addition |


C/C=C1\CCS1.FC1=C=[PH]=C1Cl

| product | barrier (eV) | reaction energy (eV) | kind |
|---|---|---|---|
| FC1=C(Cl)PC1C/C=C1\CCS1 | 0.17 | -3.35 | addition |